Lowest calculated barriers found (gas phase, no zero-point energy; relative to separate molecules; products apart, ions in contact; closed-shell steps only)

O=C1N=C=CNC1=S

| product | barrier (kcal/mol) | reaction energy (kcal/mol) |
|---|---|---|
| N#C/C=[NH+]\C([S-])=C=O | 5.7 ± 2.1 | -9.7 ± 2.1 |
| O=C1N=C=CN=C1S | 24.7 ± 2.1 | -18.8 ± 2.1 |

---

CC1=C(Br)SCC(=O)S1

| product | barrier (kcal/mol) | reaction energy (kcal/mol) |
|---|---|---|
| C=C=O.CC(=S)C(=S)Br | 55.9 ± 0.6 | 45.6 ± 0.6 |
| CC1=C(Br)SC=C(O)S1 | 66.0 ± 0.6 | 15.7 ± 0.6 |
| CC(=S)C(Br)SC=C=O | 66.0 ± 0.7 | 26.2 ± 0.7 |
| CC1=C(SBr)CC(=O)S1 | 73.0 ± 0.7 | -9.1 ± 0.6 |

---

C1=NSNC1.COC(Cl)N=O

| product | barrier (kcal/mol) | reaction energy (kcal/mol) |
|---|---|---|
| CO/C(Cl)=N/OC1CNSN1 | 23.2 ± 0.8 | -29.9 ± 0.8 |
| CN1SNC[C@@H]1O[C@@H](Cl)N=O | 71.6 ± 0.8 | -12.2 ± 0.8 |

---

C[Si](C)(C)C(=S)CF

| product | barrier (kcal/mol) | reaction energy (kcal/mol) |
|---|---|---|
| C=C=S.C[Si](C)(C)F | 52.6 ± 0.6 | -23.8 ± 0.6 |
| CC1(CF)S[Si]1(C)C | 53.4 ± 0.6 | -12.5 ± 0.6 |
| C[Si](C)(C)S/C=C/F | 54.2 ± 0.6 | -14.0 ± 0.6 |
| C[Si](C)(C)/C(S)=C\F | 55.1 ± 0.6 | -0.1 ± 0.6 |
| C=C(SF)[Si](C)(C)C | 64.1 ± 2.1 | 9.3 ± 0.6 |
| C[Si]1(C)CC1(S)CF | 74.5 ± 0.6 | 17.5 ± 0.6 |

---

NC#CC(=C=S)/C=C/F

| product | barrier (kcal/mol) | reaction energy (kcal/mol) |
|---|---|---|
| N=C=C1C(S)=C1/C=C/F | 47.3 ± 0.6 | 25.6 ± 0.6 |

---

C=C1[C@@H]2CC[C@H]1[C@@H](C)S2

| product | barrier (kcal/mol) | reaction energy (kcal/mol) |
|---|---|---|
| C=C1C=CC[C@H]1[C@@H](C)S | 52.1 ± 2.1 | 6.4 ± 0.6 |
| CC(=S)C1CCC=C1C | 64.2 ± 0.8 | 4.0 ± 0.7 |
| C=C[C@@H]1CC[C@H](S)C1=C | 69.0 ± 2.1 | 13.3 ± 0.7 |
| C[C@]12[C@@H]3CC[C@H]1[C@@]2(C)S3 | 71.2 ± 2.1 | 15.6 ± 0.6 |

---

C#CC/C=C/O.C=CC(=O)SO

| product | barrier (kcal/mol) | reaction energy (kcal/mol) |
|---|---|---|
| C#CC[C@@H](C=O)[C@@H](C)C(=O)SO | 25.0 ± 0.8 | -33.2 ± 0.8 |

---

CC/C(Br)=C(\C)N(C)C

| product | barrier (kcal/mol) | reaction energy (kcal/mol) |
|---|---|---|
| Br.CC=C=C(C)N(C)C | 63.9 ± 0.7 | 27.6 ± 0.7 |
| CC=C=C(C)[NH+](C)C.[Br-] | 68.8 ± 0.7 | 13.4 ± 0.7 |
| C.C=C(Br)C(=C)N(C)C | 80.1 ± 2.1 | 16.4 ± 0.6 |

---

C=C(N)NCCl.C=C1NC1C#N

| product | barrier (kcal/mol) | reaction energy (kcal/mol) |
|---|---|---|
| C=C1NC1C(=N)CC(=N)NCCl | 23.3 ± 0.8 | -20.9 ± 0.8 |
| C=C1NC1C(=N)C/C(N)=N\CCl | 29.1 ± 0.8 | -22.3 ± 0.8 |

---

C1SC2=C1NN2.C=C(C)[NH+]1[BH2-]C1

| product | barrier (kcal/mol) | reaction energy (kcal/mol) |
|---|---|---|
| CC(C)(N1NC2=C1CS2)[NH+]1[BH2-]C1 | 41.8 ± 0.9 | -30.4 ± 0.9 |
| C=C(C)[NH+](C)[BH2-]N1NC2=C1SC2 | 43.0 ± 0.9 | -42.8 ± 0.9 |

---

CC1CC[SiH2]NS1

| product | barrier (kcal/mol) | reaction energy (kcal/mol) |
|---|---|---|
| C/C=C/C[SiH2][NH2+][S-] | 59.0 ± 0.5 | 32.5 ± 0.5 |
| CC(=S)CC[SiH2]N | 68.8 ± 0.5 | 3.2 ± 0.5 |
| C[C@@H]1CC[Si@@H](N)S1 | 70.8 ± 0.5 | -37.2 ± 0.5 |
| C=CCC[SiH2]NS | 77.9 ± 2.1 | 22.6 ± 0.5 |

---

O=CC(F)C/N=C/CO

| product | barrier (kcal/mol) | reaction energy (kcal/mol) |
|---|---|---|
| C=NC(CO)O/C=C\F | 49.9 ± 0.6 | 19.7 ± 0.6 |
| OCC1NCC(F)=CO1 | 55.1 ± 0.6 | -2.2 ± 0.6 |
| O=CC(F)CN/C=C/O | 68.8 ± 0.6 | 5.3 ± 0.6 |
| O/C=C(/F)C/N=C/CO | 71.0 ± 0.6 | 7.0 ± 0.6 |
| C=O.OC/C=N/C=C/F | 75.8 ± 0.7 | 27.4 ± 0.6 |
| F.O=C=CC/N=C/CO | 81.2 ± 0.7 | 10.1 ± 0.6 |